Computed reactions and their energies (gas phase, electronic energies; products apart; ±3 kJ/mol)

From CO[C@H](C)[C@@H](Cl)C(O)(O)F
- CO[C@H](C)[C@@H](Cl)C(=O)O.F: energy change +10 kJ/mol
- CO[C@H](C)[C@@H](Cl)C(=O)F.O: energy change +40 kJ/mol
- CO/C(C)=C\C(O)(O)F.Cl: energy change +68 kJ/mol
- C=CC(Cl)C(O)(O)F.CO: energy change +92 kJ/mol
- COC(C)/C(Cl)=C(\O)F.O: energy change +133 kJ/mol
- COC(C)CCl.O=C(O)F: energy change +23 kJ/mol

---

From C[C@H]1N=N[C@H]1C
- C/C=C\C.N#N: energy change -229 kJ/mol
- C/C=N\N=C\C: energy change -51 kJ/mol
- CC1=NN=C1C.[H][H]: energy change +209 kJ/mol

---

From C[C@]12C(=N)[C@@H]1C2=O
- CC(=C=O)C=C=N: energy change -60 kJ/mol
- CC(=C=N)C=C=O: energy change -63 kJ/mol
- C=C1C(=N)C=C1O: energy change -60 kJ/mol